Calculated relative energies of isomers, kcal/mol (electronic energies, gas phase; best shapes found; ±0.6 kcal/mol)

| isomer | energy |
|---|---|
| C=C1CCCN1C | 0.0 |
| C=CC/C(C)=N/C | 12.0 |
| C=CCCCN=C | 18.4 |
| CC1=[N+](C)[CH-]CC1 | 32.3 |
| CN1C[C@@H]2C[C@@]21C | 34.4 |

| isomer | energy |
|---|---|
| C[C@@H]1C[C@@H](C)O[C@@](O)(Br)C1 | 0.0 |
| C[C@@H](CC(=O)Br)C[C@@H](C)O | 3.2 |
| C[C@@H]1C[C@@H](C)[C@H]([C@H](O)Br)O1 | 7.8 |
| C[C@@H](O)C[C@@H](C)/C=C(/O)Br | 24.0 |

| isomer | energy |
|---|---|
| CNC(C)(O)OP=O | 0.0 |
| C/C(O)=N\COPO | 19.5 |
| C=NC(C)(O)OPO | 24.0 |

| isomer | energy |
|---|---|
| C[C@@H]1S[C@@H]1O[C@@H](C)N | 0.0 |
| CC(=S)COC(C)N | 2.8 |
| C/C=C(/S)OC(C)N | 3.5 |
| C=C[C@H](S)O[C@@H](C)N | 6.6 |

| isomer | energy |
|---|---|
| C=C([SiH2]C)/C(C)=C\Cl | 0.0 |
| C[SiH2]C1=C(C)C(Cl)C1 | 1.7 |
| C/C(=C/Cl)C1(C)C[SiH2]1 | 18.7 |

| isomer | energy |
|---|---|
| C=CN(CC)OCC=O | 0.0 |
| CCN1CCOC=CO1 | 0.6 |
| C/C=[N+](/CC)O/C=C\[O-] | 34.2 |

| isomer | energy |
|---|---|
| CCC1(F)C=COCO1 | 0.0 |
| C=C1OCOC1(F)CC | 3.3 |
| C#CC(F)(CC)OCO | 32.9 |
| CCC1(OCO)C=C1F | 59.4 |

| isomer | energy |
|---|---|
| C=C=C(C#N)C(C)C=N | 0.0 |
| C=C=C(C#N)C(N)C=C | 6.2 |
| C#C[C@@]1(C#N)[C@H](C)[C@H]1N | 11.1 |
| C#CC(=C=N)C(N)C=C | 32.3 |

| isomer | energy |
|---|---|
| Cc1cc2ccccc2o1 | 0.0 |
| CC#Cc1ccccc1O | 30.0 |
| CC#CC1=CC=CCC1=O | 52.3 |
| CC#CC1C=CC=CC1=O | 58.7 |
| CC#CC1=C[C@@H]2C[C@@H]2C1=O | 64.0 |
| C=C=C1[C@@H]2C(=O)C=CC[C@H]12 | 75.2 |
| CC1=C=C2C=CC=CC2O1 | 90.8 |

| isomer | energy |
|---|---|
| CCOC(=O)/C=C/Cl | 0.0 |
| CCOC(=O)/C=C\Cl | 3.2 |
| CCOC(O)=C=CCl | 42.0 |